Computed reactions, easiest found (gas phase, electronic energies; products apart; machine-learned potential)

# CC(Cl)(CN)C(=S)CC(O)=S

| product | barrier (eV) | reaction energy (eV) | kind |
|---|---|---|---|
| C=C(S)C(C)(Cl)CN.O=C=S | 1.17 ± 0.03 | -0.34 ± 0.03 |  |
| CC(Cl)(CN)C(=S)CC(=O)S | 1.29 ± 0.03 | -0.12 ± 0.03 | [1,3] hydrogen shift |
| C=C(CN)C(=S)CC(O)=S.Cl | 2.15 ± 0.04 | 0.77 ± 0.03 | loss of hydrogen chloride |
| C[C@@](Cl)(CN)[C@@]1(S)CC(=S)O1 | 2.25 ± 0.03 | 0.39 ± 0.03 |  |
| CC(Cl)(CN)/C(S)=C/C(O)=S | 2.35 ± 0.03 | -0.11 ± 0.03 | [1,3] hydrogen shift |
| C[C@@](Cl)(CN)C1=C[C@H](O)SS1 | 2.76 ± 0.09 | -0.22 ± 0.03 |  |